Easiest reactions found, calculated (electronic energies, gas phase; products apart; closed-shell steps only; machine-learned potential)

Reactions of CCC(F)(C=N)CCl
- C=C.N/C=C(/F)CCl: barrier 2.62 ± 0.02 eV; energy change 1.43 ± 0.02 eV
- CC/C(C=N)=C\Cl.F: barrier 2.64 ± 0.02 eV; energy change 0.44 ± 0.02 eV
- C/C=C(\C=N)CCl.F: barrier 2.68 ± 0.02 eV; energy change 0.56 ± 0.02 eV
- C/C=C(/C=N)CCl.F: barrier 2.82 ± 0.02 eV; energy change 0.44 ± 0.02 eV
- CCC(F)(Cl)CC=N: barrier 3.21 ± 0.02 eV; energy change -0.13 ± 0.02 eV
- CCC(=C=N)CCl.F: barrier 3.25 ± 0.02 eV; energy change 0.86 ± 0.02 eV
- N[C@H]1CC[C@@]1(F)CCl: barrier 4.15 ± 0.02 eV; energy change 0.24 ± 0.02 eV

Reactions of CCC1C=C(OC)N1C
- CC/C=C/C(=N/C)OC: barrier 1.19 ± 0.03 eV; energy change -0.70 ± 0.03 eV
- CC/C=C\C(=N\C)OC: barrier 1.33 ± 0.03 eV; energy change -0.65 ± 0.03 eV
- CC/C=C\C(=N/C)OC: barrier 1.97 ± 0.03 eV; energy change -0.84 ± 0.03 eV

Reactions of CC1(C=S)OCN1N
- C/C(=C/[S-])OCN=[NH2+]: barrier 1.11 ± 0.09 eV; energy change 0.86 ± 0.09 eV
- C/C(=C\S)OCN=N: barrier 1.25 ± 0.02 eV; energy change -0.38 ± 0.02 eV
- C/C(C=S)=N/N.C=O: barrier 1.77 ± 0.02 eV; energy change -0.11 ± 0.03 eV